Calculated reactions, lowest barriers found (gas phase, no zero-point energy; products apart; from a machine-learned potential, ±0.4 kcal/mol)

Reactions of NCCOCS
* C=S.NCCO, ΔE +18.3 kcal/mol; activation energy 40.9 kcal/mol